Computed reactions, easiest found (electronic energies, gas phase; reactants and products apart; closed-shell steps only; ±0.7 kcal/mol)

Start: NCN1CCCC(=O)C1F
→ N/C=N/CCC/C(O)=C\F: ΔE 16.5 kcal/mol; barrier 62.6 kcal/mol
→ C=N.O=C1CCCNC1F: ΔE 20.4 kcal/mol; barrier 63.7 kcal/mol
→ N/C=N/CCC/C(O)=C/F: ΔE 14.7 kcal/mol; barrier 64.9 kcal/mol
→ NCN1CCC=C(O)C1F: ΔE 9.0 kcal/mol; barrier 72.2 kcal/mol
→ C=CCN(CN)C(F)C=O: ΔE 28.3 kcal/mol; barrier 86.5 kcal/mol
→ CCCN1CNC(=O)C1F: ΔE -7.0 kcal/mol; barrier 87.4 kcal/mol
→ C=N.O=CCCC/N=C\F: ΔE 37.2 kcal/mol; barrier 95.6 kcal/mol


Start: O=C1C=CC(=O)C(C(=O)O)=C1.[SiH4]
→ O=C1C=CC(O[SiH3])C(C(=O)O)=C1: ΔE -41.5 kcal/mol; barrier 35.1 kcal/mol
→ O=C1C=CC(=O)C([SiH3])C1=C(O)O: ΔE -21.8 kcal/mol; barrier 41.9 kcal/mol
→ O=C1C=CC(O[SiH3])=C(C(=O)O)C1: ΔE -47.3 kcal/mol; barrier 55.3 kcal/mol
→ O=C1C=C(C(=O)O)C(O[SiH3])=CC1: ΔE -40.3 kcal/mol; barrier 59.4 kcal/mol
→ O=C(O)C1=CC(O[SiH3])=CCC1=O: ΔE -42.4 kcal/mol; barrier 61.1 kcal/mol
→ O=C(O)C1C=C(O[SiH3])C=CC1=O: ΔE -41.4 kcal/mol; barrier 62.3 kcal/mol